Halogen transfer: 6 computed examples (electronic energies, gas phase; relative to the pair in contact; products in contact; machine-learned potential)

reaction energy, barrier in kcal/mol
C=[O+]C.FCc1ccco1 | C=C1C=CC=[O+]1.COCF | -8.2 ± 0.7 | 6.8 ± 0.7
C=[NH2+].FCS | C=[SH+].NCF | 20.9 ± 0.3 | 21.4 ± 0.3
FCc1cccs1.O=[N+]=O | C=C1C=CC=[S+]1.O=[N+]([O-])F | 2.6 ± 0.8 | 14.7 ± 0.7
CC#[O+].FCc1cccs1 | C=C1C=CC=[S+]1.CC(=O)F | -13.6 ± 0.7 | 8.1 ± 0.7
FCC1CC1.O=[N+]=O | O=[N+]([O-])F.[CH2+]C1CC1 | 12.8 ± 0.6 | 17.2 ± 0.6
C=[NH2+].FCc1ccco1 | C=C1C=CC=[O+]1.NCF | 13.7 ± 0.6 | 21.2 ± 0.6